Calculated reaction energies (electronic energies, gas phase; relative to separate molecules; products apart, ions in contact; closed-shell steps only; ±0.6 kcal/mol)

Reactant: C[C@@]1(CN)N=C(P)[C@@]1(C)P
Product: C/C(CN)=N/C(P)=C(/C)P
Reaction energy: -6 kcal/mol

Reactant: C[C@@]1(CN)N=C(P)[C@@]1(C)P
Product: C[C@H](P)[C@](C)(CN)N=C=P
Reaction energy: -5 kcal/mol


Reactant: BC(C)C(C)=O.CC(O)C(Cl)Cl
Product: CC(=O)C(C)BCl.CC(O)CCl
Reaction energy: -41 kcal/mol


Reactant: C=C=CC(N)(Br)C=N
Product: C=C=CC(=[NH2+])C=N.[Br-]
Reaction energy: 5 kcal/mol

Reactant: C=C=CC(N)(Br)C=N
Product: Br.C=C=CC(N)=C=N
Reaction energy: 32 kcal/mol

Reactant: C=C=CC(N)(Br)C=N
Product: Br.C#C/C=C(\N)C=N
Reaction energy: 10 kcal/mol


Reactant: CN(C)C(CC=O)CCC#N
Product: CN(C)[C@@H]1CC=C=N[C@H](O)C1
Reaction energy: 36 kcal/mol

Reactant: CN(C)C(CC=O)CCC#N
Product: C=C(CCC#N)N(C)C.C=O
Reaction energy: 24 kcal/mol

Reactant: CN(C)C(CC=O)CCC#N
Product: CN(C)C(/C=C/O)CCC#N
Reaction energy: 8 kcal/mol

Reactant: CN(C)C(CC=O)CCC#N
Product: CN(C)[C@@H]1CCC(=N)[C@H]1C=O
Reaction energy: -1 kcal/mol

Reactant: CN(C)C(CC=O)CCC#N
Product: CN(C)C(CC=O)CC=C=N
Reaction energy: 28 kcal/mol


Reactant: O=CCCCC(F)F
Product: C=CC(F)F.C=CO
Reaction energy: 36 kcal/mol

Reactant: O=CCCCC(F)F
Product: F.O=CCC/C=C/F
Reaction energy: 23 kcal/mol

Reactant: O=CCCCC(F)F
Product: F.O=CCC/C=C\F
Reaction energy: 22 kcal/mol

Reactant: O=CCCCC(F)F
Product: O/C=C/CCC(F)F
Reaction energy: 9 kcal/mol

Reactant: O=CCCCC(F)F
Product: OC1CCCC1(F)F
Reaction energy: -9 kcal/mol

Reactant: O=CCCCC(F)F
Product: F.O=C1CCCC1F
Reaction energy: 3 kcal/mol

Reactant: O=CCCCC(F)F
Product: C=CC=O.CC(F)F
Reaction energy: 21 kcal/mol


Reactant: CC/C=C/[C@@]1(CC)CC[C@@H]1C
Product: C=CC(/C=C/CC)(CC)CC
Reaction energy: 1 kcal/mol


Reactant: CC(C)CC(CC=O)S(C)(=O)=O
Product: C=S1(=O)OC(O)CC1CC(C)C
Reaction energy: 39 kcal/mol

Reactant: CC(C)CC(CC=O)S(C)(=O)=O
Product: CC(C)CC1=S(C)(=O)OC(O)C1
Reaction energy: 44 kcal/mol

Reactant: CC(C)CC(CC=O)S(C)(=O)=O
Product: CC(C)CC(CC=O)=S(C)(=O)O
Reaction energy: 47 kcal/mol

Reactant: CC(C)CC(CC=O)S(C)(=O)=O
Product: C=C(CC=O)S(C)(=O)=O.CCC
Reaction energy: 25 kcal/mol


Reactant: N#Cc1ccc(CCCC=O)cc1
Product: N#CC1=C[C@@H]2O[C@H]3CCCC2=C[C@@H]13
Reaction energy: 52 kcal/mol


Reactant: ClCC1CSC1
Product: C=C1CSC1.Cl
Reaction energy: 19 kcal/mol

Reactant: ClCC1CSC1
Product: ClC1CCSC1
Reaction energy: -17 kcal/mol

Reactant: ClCC1CSC1
Product: C1C[S+]2CC12.[Cl-]
Reaction energy: 39 kcal/mol

Reactant: ClCC1CSC1
Product: ClCCC1CS1
Reaction energy: -3 kcal/mol


Reactant: CO[C@@]1(N(C)F)OC[C@H]1F
Product: C=N[C@]1(OC)OC[C@H]1F.F
Reaction energy: -31 kcal/mol

Reactant: CO[C@@]1(N(C)F)OC[C@H]1F
Product: C=CF.COC(=O)N(C)F
Reaction energy: -10 kcal/mol

Reactant: CO[C@@]1(N(C)F)OC[C@H]1F
Product: COC1(N(C)F)C=CO1.F
Reaction energy: 19 kcal/mol


Reactant: CC(F)CC=O
Product: C/C=C/C=O.F
Reaction energy: 11 kcal/mol

Reactant: CC(F)CC=O
Product: C/C=C\C=O.F
Reaction energy: 13 kcal/mol

Reactant: CC(F)CC=O
Product: C=CC.O=CF
Reaction energy: 14 kcal/mol

Reactant: CC(F)CC=O
Product: C=CCC=O.F
Reaction energy: 17 kcal/mol

Reactant: CC(F)CC=O
Product: C=CF.C=CO
Reaction energy: 36 kcal/mol

Reactant: CC(F)CC=O
Product: CC(F)/C=C/O
Reaction energy: 8 kcal/mol

Reactant: CC(F)CC=O
Product: CC(F)/C=C\O
Reaction energy: 7 kcal/mol

Reactant: CC(F)CC=O
Product: C=C(C)F.C=O
Reaction energy: 30 kcal/mol

Reactant: CC(F)CC=O
Product: O[C@H]1C[C@@H](F)C1
Reaction energy: 15 kcal/mol

Reactant: CC(F)CC=O
Product: C.O=C/C=C\F
Reaction energy: 23 kcal/mol

Reactant: CC(F)CC=O
Product: C.O=C/C=C/F
Reaction energy: 22 kcal/mol


Reactant: C1N=NC2=C(NN2)P1
Product: N=C1N=NCPC1=N
Reaction energy: -42 kcal/mol

Reactant: C1N=NC2=C(NN2)P1
Product: C=N/N=C1/NNC1=P
Reaction energy: -5 kcal/mol

Reactant: C1N=NC2=C(NN2)P1
Product: C1NN=C2NNC2=P1
Reaction energy: -14 kcal/mol

Reactant: C1N=NC2=C(NN2)P1
Product: C1=NN=C2NNC2P1
Reaction energy: -14 kcal/mol

Reactant: C1N=NC2=C(NN2)P1
Product: C1N2N=C3NNC3P12
Reaction energy: 4 kcal/mol

Reactant: C1N=NC2=C(NN2)P1
Product: C1N=N[C-]2[NH+]=NC2P1
Reaction energy: 7 kcal/mol

Reactant: C1N=NC2=C(NN2)P1
Product: NNC1=C=NN=CP1
Reaction energy: 8 kcal/mol